Computed barriers for different R in [R]c1ccc[nH]1 with hydrogen cyanide (addition) (gas phase, no zero-point energy; relative to separate molecules; closed-shell steps only; lowest routes found; ±3 kJ/mol)

R = 2-hydroxyethyl: C#N.OCCc1ccc[nH]1 → N=CC1C=CN=C1CCO

R,barrier relative to R = H / kJ/mol,reaction energy / kJ/mol
fluoro,-25,3
hydroxy,-18,-15
mercapto,-8,22
isopropenyl,-7,23
2-hydroxyethyl,-6,31
trifluoromethyl,-6,47
vinyl,-6,33
allyl,-3,28
ethynyl,-2,42
H,0,37
silyl,3,48
acetyl,6,60
dimethylphosphino,6,31
formyl,23,64
(R = H: 209 kJ/mol)